Loss of hydrogen: 12 computed examples (gas phase, no zero-point energy; products apart, ions in contact; closed-shell steps only)

barrier, reaction energy in kJ/mol
CN(C)CSC(O)(F)[SiH3] → CN(C)CSC1(F)O[SiH2]1.[H][H]: 309 ± 3, 130 ± 3
CC(NCN)/C(O)=C/N → CC(NCN)C(=O)C=N.[H][H]: 326 ± 3, 120 ± 3
C=CC([O-])O → C=CC(=O)[O-].[H][H]: 156 ± 1, -61 ± 1
CO/C(O)=C/CC(C)S → COC(=O)/C=C\C(C)S.[H][H]: 237 ± 3, 50 ± 3
CSC(N)O → CSC(N)=O.[H][H]: 339 ± 2, 15 ± 1
CC(C)C(F)P → CC1(C)PC1F.[H][H]: 391 ± 9, 141 ± 2
CCC([SiH3])CBr → BrCC1CC[SiH2]1.[H][H]: 353 ± 2, 123 ± 2
CC/C=C(\NC)C(C)(O)F → C/C=C\C(=N\C)C(C)(O)F.[H][H]: 289 ± 3, 152 ± 3
COC/C(C)=C(\O)CS → CO/C=C(/C)C(=O)CS.[H][H]: 253 ± 3, 90 ± 3
OCOC(P)CO → O=COC(P)CO.[H][H]: 355 ± 2, 54 ± 2
N[C@@]1(Br)C[BH2-][NH2+][C@H]1O → NBCC(N)(Br)C=O.[H][H]: 176 ± 2, 20 ± 2
CCCCC(CC)N[SiH3] → CCCCC1CC[SiH2]N1.[H][H]: 305 ± 3, 48 ± 3